Calculated reactions, lowest barriers found (electronic energies, gas phase; products apart; machine-learned potential, ±3 kJ/mol)

CC1=C=C(P)CC(Br)O1

| product | barrier (kJ/mol) | reaction energy (kJ/mol) |
|---|---|---|
| CC1=CC(=P)CC(Br)O1 | 110 | -201 |
| C=C(P)C#CC.O=CBr | 116 | 0 |
| C=CBr.CC(=O)C#CP | 150 | 12 |
| Br.CC1=C=C(P)C=CO1 | 180 | 56 |
| CC#CC(P)CC(=O)Br | 225 | -120 |